Computed reactions, easiest found (electronic energies, gas phase; reactants and products apart; closed-shell steps only)

Reactant: C=C=C(OC)C(C)(C)F
Product: C=O.CC#CC(C)(C)F
Barrier: 218 ± 3 kJ/mol
Reaction energy: 42 ± 3 kJ/mol

Reactant: C=C=C(OC)C(C)(C)F
Product: C=C=C(OC)C(=C)C.F
Barrier: 239 ± 3 kJ/mol
Reaction energy: 55 ± 3 kJ/mol

Reactant: C=C=C(OC)C(C)(C)F
Product: C#CC(OC)=C(C)C.F
Barrier: 260 ± 3 kJ/mol
Reaction energy: 59 ± 3 kJ/mol

Reactant: C=C=C(OC)C(C)(C)F
Product: C=C(C)F.CC#COC
Barrier: 282 ± 3 kJ/mol
Reaction energy: 140 ± 3 kJ/mol

Reactant: C=C=C(OC)C(C)(C)F
Product: COC1=C(CF)C1(C)C
Barrier: 299 ± 3 kJ/mol
Reaction energy: 95 ± 3 kJ/mol

Reactant: C#[N+][O-].COC(=O)COC(C)=O
Product: COC(=O)COC1(C)OC=NO1
Barrier: 105 ± 4 kJ/mol
Reaction energy: -97 ± 4 kJ/mol

Reactant: C#[N+][O-].COC(=O)COC(C)=O
Product: CO/C=N\OC(=O)COC(C)=O
Barrier: 165 ± 4 kJ/mol
Reaction energy: -90 ± 4 kJ/mol

Reactant: C#[N+][O-].COC(=O)COC(C)=O
Product: COC(=O)CO/C=N\OC(C)=O
Barrier: 173 ± 4 kJ/mol
Reaction energy: -77 ± 4 kJ/mol

Reactant: C#[N+][O-].COC(=O)COC(C)=O
Product: COC(=O)COC(C)=O.[C-]#[N+]O
Barrier: 189 ± 4 kJ/mol
Reaction energy: 61 ± 4 kJ/mol

Reactant: C#[N+][O-].COC(=O)COC(C)=O
Product: C=C=O.COC(=O)CO/C=N\O
Barrier: 217 ± 4 kJ/mol
Reaction energy: 67 ± 4 kJ/mol

Reactant: OCC1=NC=CC1
Product: OCC1C=CC=N1
Barrier: 118 ± 2 kJ/mol
Reaction energy: 3 ± 2 kJ/mol

Reactant: OCC1=NC=CC1
Product: OCC1=CCC=N1
Barrier: 131 ± 2 kJ/mol
Reaction energy: 8 ± 2 kJ/mol

Reactant: OCC1=NC=CC1
Product: O/C=C1/CCC=N1
Barrier: 295 ± 2 kJ/mol
Reaction energy: -11 ± 2 kJ/mol

Reactant: OCC1=NC=CC1
Product: C1=NC2(CC1)CO2
Barrier: 302 ± 2 kJ/mol
Reaction energy: 58 ± 2 kJ/mol

Reactant: OCC1=NC=CC1
Product: O/C=C1\CCC=N1
Barrier: 320 ± 2 kJ/mol
Reaction energy: 1 ± 2 kJ/mol

Reactant: C/C=N\C(=N)C(C)NO
Product: C/C=N\C(N)=C/C.N=O
Barrier: 184 ± 3 kJ/mol
Reaction energy: 154 ± 9 kJ/mol

Reactant: C/C=N\C(=N)C(C)NO
Product: C=C/N=C(\N)C(C)NO
Barrier: 211 ± 3 kJ/mol
Reaction energy: -3 ± 3 kJ/mol

Reactant: C/C=N\C(=N)C(C)NO
Product: C/C=N\C(=N)C(C)=N.O
Barrier: 249 ± 3 kJ/mol
Reaction energy: -113 ± 3 kJ/mol

Reactant: CSCOC(C)=O.c1c[nH]cn1
Product: CSCOC(C)(O)n1ccnc1
Barrier: 229 ± 4 kJ/mol
Reaction energy: 8 ± 4 kJ/mol

Reactant: CSCOC(C)=O.c1c[nH]cn1
Product: CC(=O)n1ccnc1.CSCO
Barrier: 236 ± 4 kJ/mol
Reaction energy: 23 ± 4 kJ/mol

Reactant: CSCOC(C)=O.c1c[nH]cn1
Product: C=C(OCSC)OC1CN=CN1
Barrier: 236 ± 4 kJ/mol
Reaction energy: 119 ± 4 kJ/mol

Reactant: CSCOC(C)=O.c1c[nH]cn1
Product: CS[C@@H](OC(C)=O)[C@@H]1N=CCN1
Barrier: 274 ± 4 kJ/mol
Reaction energy: 14 ± 4 kJ/mol

Reactant: C=Cc1ccc(CCO)o1
Product: OCCC1=CC2CC=C2O1
Barrier: 255 ± 2 kJ/mol
Reaction energy: 180 ± 2 kJ/mol

Reactant: C=Cc1ccc(CCO)o1
Product: OCCC12C=CC(=CC1)O2
Barrier: 364 ± 2 kJ/mol
Reaction energy: 300 ± 2 kJ/mol

Reactant: C=Cc1ccc(CCO)o1
Product: C=Cc1ccc(C)o1.C=O
Barrier: 390 ± 2 kJ/mol
Reaction energy: 74 ± 2 kJ/mol

Reactant: C=Cc1ccc(CCO)o1
Product: C=CC(=O)CC#CCCO
Barrier: 430 ± 2 kJ/mol
Reaction energy: 139 ± 2 kJ/mol